Isomers by computed energy, kJ/mol (electronic energies, gas phase; best shapes found)

C/N=C(/C#N)PN < CN=C=C/N=P/N < CN=C=C=NPN
0, 35 ± 2, 130 ± 2

C/C=C\C#CCCl < C=CCC#CCCl < C=CCC=C=CCl < C/C=C1/C/C1=C\Cl < CC1CC1=C=CCl
0, 23 ± 2, 28 ± 2, 59 ± 2, 80 ± 2

C[C@H]1OC[C@@](C)(N)O1 < COC(C)OC(C)=N < CC(=N)COC(C)O < C=COCC(C)(N)O < C=COC(C)(N)CO < C[C@H]1O[CH-][C@@](C)([NH3+])O1
0, 33 ± 2, 37 ± 2, 70 ± 2, 75 ± 2, 296 ± 2

[C-]1=COOC1 < C=C=CO[O-] < C#CCO[O-] < [CH-]=C1COO1
0, 5 ± 1, 28 ± 1, 68 ± 1

CC(C)CC(C)(F)C(=O)F < CO/C(F)=C(\F)CC(C)C < C=[O+][C-](F)C(F)CC(C)C
0, 165 ± 3, 353 ± 3

CNCNC=O < CNC/N=C\O < CNC/N=C/O < CNCOC=N
0, 48 ± 2, 53 ± 2, 60 ± 2

C=[NH+]C(C)[BH-](C)F < CBC(C)NCF < C[BH2-]/[N+](=C/C)CF < CBC(F)NCC < C[BH-]1CC1[NH2+]CF
0, 51 ± 2, 59 ± 2, 64 ± 2, 204 ± 2

CCC(C)(C=O)C(C)(C)C < CCC(C)C(C)(C)CC=O < CC[C@]1(C)[C@@H](O)CC1(C)C
0, 5 ± 2, 34 ± 2

C1=C2CCCCC2C1 < C=CC(C=C)=CCC < C=CC1=CCC1CC < C/C=C1/C=CC1CC < C/C=C1/[C@H]2C[C@@]12CC
0, 39 ± 1, 58 ± 1, 68 ± 1, 159 ± 1

CC(C)=NOC/N=C(\F)C=N < CC(C)(N=O)C1(F)C=NCN1 < C=NC(F)(C=N)C(C)(C)N=O
0, 12 ± 3, 78 ± 3